Easiest reactions found, calculated (gas phase, no zero-point energy; products apart; closed-shell steps only; machine-learned potential, ±0.8 kcal/mol)

CC1(C)OC(NO)N=NC1=S

| product | barrier (kcal/mol) | reaction energy (kcal/mol) | kind |
|---|---|---|---|
| CC(C)=O.ON/C=N/N=C=S | 36.8 | -3.2 | retro-[4+2] cycloaddition |
| CC1(C)OC(NO)=NN=C1S | 49.9 | -22.8 | [1,5] hydrogen shift |
| CC1(C)OC=NN=C1SNO | 54.0 | -11.2 | [1,5] shift of a group |
| CC(C)(O)C(=S)/N=N\C=N\O | 57.6 | 1.6 |  |
| CC(C)(O)C(=S)/N=N\C=N/O | 59.5 | -2.6 |  |
| CC1(C)OC(=N)N=NC1=S.O | 62.7 | -30.9 | loss of water |
| C=C(C)C(=S)/N=N\C(O)NO | 64.2 | 10.3 |  |

C=C(/C(F)=N\C)C(C)O

| product | barrier (kcal/mol) | reaction energy (kcal/mol) | kind |
|---|---|---|---|
| C=N/C(F)=C(\C)C(C)O | 39.3 | 1.5 | [1,5] hydrogen shift |
| C=C=C(F)NC.CC=O | 57.2 | 39.4 | loss of acetaldehyde |
| C=C1[C@H](C)O[C@]1(F)NC | 67.4 | 6.4 |  |
| C=CC(=C)/C(F)=N\C.O | 74.5 | 12.4 | loss of water |
| C=C/C(F)=N\C.CC=O | 88.6 | 13.7 | loss of acetaldehyde |
| C.C=C(C=O)/C(F)=N\C | 90.8 | 11.9 | loss of methane |

C[C@H]1C(=N)C[C@@](C)(O)[C@@]1(C)Cl

| product | barrier (kcal/mol) | reaction energy (kcal/mol) | kind |
|---|---|---|---|
| C=C(N)[C@H](C)[C@](C)(Cl)C(C)=O | 50.5 | 12.1 |  |
| CC1=CC(=N)[C@H](C)[C@]1(C)Cl.O | 66.9 | 10.0 | loss of water |
| C=C(N)[C@H](C)[C@](C)(Cl)C(=C)O | 78.2 | 23.8 |  |
| C[C@H]1C(N)=C[C@@](C)(O)[C@@]1(C)Cl | 79.0 | 2.8 | [1,3] hydrogen shift |
| CC(=O)CC(=N)[C@H](C)[C@H](C)Cl | 88.0 | 7.7 |  |
| CC(=N)[C@H](C)[C@](C)(Cl)C(C)=O | 88.7 | 7.7 |  |
| CC[C@](C)(Cl)[C@](C)(O)CC#N | 96.0 | 4.8 |  |

CN(SC(N)Cl)C(=O)S

| product | barrier (kcal/mol) | reaction energy (kcal/mol) | kind |
|---|---|---|---|
| CN(SC=N)C(=O)S.Cl | 23.9 | 14.7 | loss of hydrogen chloride |
| CN(SC(N)Cl)C(O)=S | 33.9 | 4.9 | [1,3] hydrogen shift |
| CNSC(N)Cl.O=C=S | 41.4 | 2.2 |  |
| CN(S)C(=O)S.N=CCl | 46.2 | 22.1 |  |
| CN1SC(Cl)NC1=O.S | 51.0 | 6.6 | loss of hydrogen sulfide |
| CN(C(=O)S)C(Cl)SN | 79.1 | 2.9 |  |

CP1CC=C(N)C1

| product | barrier (kcal/mol) | reaction energy (kcal/mol) | kind |
|---|---|---|---|
| C=PCCC(=C)N | 63.9 | 27.5 |  |
| CP1CCC(=N)C1 | 67.2 | -0.3 | [1,3] hydrogen shift |
| CP(C)CC=C=N | 103.4 | 25.5 |  |

OB(O)Cc1cccc(B(O)O)c1

| product | barrier (kcal/mol) | reaction energy (kcal/mol) | kind |
|---|---|---|---|
| OB(O)CC1=CC=CC2(C1)OB2O | 81.0 | 65.0 |  |
| OB1CC2=CC=C[C@H](B(O)O)[C@H]2O1 | 82.1 | 27.5 |  |
| OB1C[C@H]2C=C(B(O)O)C=C[C@@H]2O1 | 88.1 | 35.0 |  |